Calculated relative energies of isomers, eV (electronic energies, gas phase; best shapes found)

| isomer | energy |
|---|---|
| C/C=C\C(F)F | 0.00 |
| CC(F)/C=C/F | 0.22 ± 0.02 |
| CC1[C@H](F)[C@H]1F | 0.81 ± 0.02 |

| isomer | energy |
|---|---|
| C/C=C1\C=CC=C1S | 0.00 |
| CC#C/C=C/C=C/S | 1.33 ± 0.02 |
| CC#C/C=C/CC=S | 1.56 ± 0.02 |
| CC#C[C@H]1C=C[C@@H]1S | 1.99 ± 0.02 |

| isomer | energy |
|---|---|
| N=CC(F)ON | 0.00 |
| NO[C@H]1N[C@@H]1F | 0.82 ± 0.02 |
| NO/C=[NH+]/[CH-]F | 2.25 ± 0.02 |

| isomer | energy |
|---|---|
| C=C1[SiH2]CCCC1=S | 0.00 |
| C=C1[SiH2]CCC=C1S | 0.06 ± 0.02 |
| C=C1[SiH2]C[C@H]2C[C@@]12S | 0.54 ± 0.02 |
| C[C@]12[SiH2][C@H]1CCC2=S | 0.55 ± 0.02 |
| CC12[SiH2]CCC=C1S2 | 0.63 ± 0.02 |
| C=C1[SiH-]CCCC1=[SH+] | 2.07 ± 0.09 |